Computed reactions, easiest found (electronic energies, gas phase; products apart)

C/C=C(/C)SNN
1. CCC(C)=S.N=N; activation energy 133 ± 2 kJ/mol   reaction energy 39 ± 2 kJ/mol
2. CC(=S)C(C)NN; activation energy 166 ± 9 kJ/mol   reaction energy -32 ± 2 kJ/mol